Calculated reactions, lowest barriers found (electronic energies, gas phase; relative to separate molecules; products apart, ions in contact; closed-shell steps only)

CCOC(CC)=C1CCC1

| product | barrier (kcal/mol) | reaction energy (kcal/mol) | kind |
|---|---|---|---|
| C.C=C(OCC)C1=CCC1 | 82.5 ± 2.0 | +16.2 ± 0.4 | loss of methane |
| CC=O.CCC=C1CCC1 | 98.5 ± 0.5 | +7.6 ± 0.4 | loss of acetaldehyde |

C=C=N[C@@]1(C=N)C(=O)O[C@@H]1C

| product | barrier (kcal/mol) | reaction energy (kcal/mol) | kind |
|---|---|---|---|
| CC1OC(=O)/C1=C\NCC#N | 25.9 ± 0.8 | -26.4 ± 0.8 | [3,3] sigmatropic shift |
| C=C=N/C(C=N)=C/C.O=C=O | 37.4 ± 0.8 | -18.3 ± 0.8 | retro-[2+2] cycloaddition |
| C#N.C=C/N=C1\C(=O)OC1C | 44.2 ± 0.8 | +0.1 ± 0.8 | loss of hydrogen cyanide |
| CC1OC(OCC#N)=C1C=N | 45.6 ± 0.8 | +10.6 ± 0.8 | [3,3] sigmatropic shift |
| C=C=N/C(=C\N)C(=O)OC=C | 61.7 ± 0.8 | -6.4 ± 0.8 |  |

C=C[C@@](C)(CCC)O[C@@H](N)S

| product | barrier (kcal/mol) | reaction energy (kcal/mol) | kind |
|---|---|---|---|
| C=CC(C)(O)CCC.NC=S | 36.4 ± 0.8 | -1.0 ± 0.8 |  |
| C/C=C(\C)CCC.NC(=O)S | 41.0 ± 0.8 | -18.4 ± 0.8 |  |
| C=C/C(C)=C/CC.NC(O)S | 61.4 ± 0.8 | +9.5 ± 0.8 |  |

ClCC1=C(Br)CC1

| product | barrier (kcal/mol) | reaction energy (kcal/mol) | kind |
|---|---|---|---|
| C=C(Br)C(=C)CCl | 36.7 ± 0.5 | -5.0 ± 0.5 | ring opening |
| C=C1CCC1(Cl)Br | 52.6 ± 2.1 | +1.4 ± 0.5 | [1,3] shift of a group |
| C=C1CC=C1Br.Cl | 55.4 ± 0.5 | +19.4 ± 0.5 | loss of hydrogen chloride |
| ClCC(Br)=C1CC1 | 78.0 ± 0.5 | +12.6 ± 0.5 |  |

F[C@@H]1[C@H]2C[SiH2][C@]1(Cl)C2

| product | barrier (kcal/mol) | reaction energy (kcal/mol) | kind |
|---|---|---|---|
| C=C(Cl)[SiH2]C/C=C/F | 57.9 ± 2.1 | +5.9 ± 0.6 |  |

NC1=NCSC1.NCC1=CSC1

| product | barrier (kcal/mol) | reaction energy (kcal/mol) | kind |
|---|---|---|---|
| N=C1CSCN1C1(CN)CSC1 | 30.5 ± 0.9 | -17.8 ± 0.8 | addition |
| NCC1(C2(N)CSC=N2)CSC1 | 41.9 ± 0.9 | -22.1 ± 0.8 | addition |
| NCC1(N2CSC=C2N)CSC1 | 45.2 ± 0.8 | -2.7 ± 0.8 | addition |
| NC[C@@H]1CS[C@H]1[C@@H]1N=C(N)CS1 | 80.6 ± 0.8 | -31.0 ± 0.8 | addition |

CN(C)C[SH+]C(C)(C)C

| product | barrier (kcal/mol) | reaction energy (kcal/mol) | kind |
|---|---|---|---|
| C.CC(C)=[S+]CN(C)C | 63.0 ± 0.6 | +10.8 ± 0.6 | loss of methane |

C=C(O)SC(=O)CCl

| product | barrier (kcal/mol) | reaction energy (kcal/mol) | kind |
|---|---|---|---|
| C=C=O.OC(=S)CCl | 20.7 ± 0.6 | +16.5 ± 0.6 | loss of ketene |
| CC(=O)SC(=O)CCl | 58.9 ± 0.6 | -13.5 ± 0.6 | [1,3] hydrogen shift |
| C#CO.OC(=S)CCl | 66.1 ± 0.6 | +50.1 ± 0.6 |  |